Computed activation energies (gas phase, no zero-point energy; relative to separate molecules; closed-shell steps only)

Start: CC/C=C/C(C)N(N)CCC
  CC/C=C/C(C)=N/CCC.N   barrier 303 ± 3 kJ/mol


Start: CC(C)(CF)OO
  C=C(C)CF.OO   barrier 262 ± 2 kJ/mol
  CC(C)=CF.OO   barrier 272 ± 2 kJ/mol
  CC(C)(F)COO   barrier 289 ± 2 kJ/mol
  CC1(C)COO1.F   barrier 299 ± 2 kJ/mol


Start: C#CC12[CH-][S+]1O2.CB1CNN1
  C=C([NH+]1C=[B-](C)N1)C12[CH-][S+]1O2   barrier 204 ± 9 kJ/mol
  C=C(N1CB(C)N1)C12[CH-][S+]1O2   barrier 268 ± 9 kJ/mol


Start: CC(F)CC(=N)N
  C=CCC(=N)N.F   barrier 244 ± 2 kJ/mol
  C/C=C/C(=N)N.F   barrier 254 ± 2 kJ/mol
  CC(F)CC#N.N   barrier 274 ± 2 kJ/mol
  CC(F)/C=C(\[NH-])[NH3+]   barrier 307 ± 2 kJ/mol
  CC(C)F.N=C=N   barrier 413 ± 2 kJ/mol


Start: COC(O)(CF)C(=O)O
  CO.O=C(O)C(=O)CF   barrier 208 ± 3 kJ/mol
  COC1(CF)OC1(O)O   barrier 221 ± 3 kJ/mol
  C=O.OC(O)=C(O)CF   barrier 290 ± 3 kJ/mol
  COC(O)CF.O=C=O   barrier 350 ± 3 kJ/mol
  CF.COC(=O)C(=O)O   barrier 401 ± 3 kJ/mol


Start: CCC(O)(Cc1ccc(Cl)cc1)OC
  CCC(=O)Cc1ccc(Cl)cc1.CO   barrier 187 ± 4 kJ/mol
  C=C1C=CC(Cl)=CC1.CCC(=O)OC   barrier 253 ± 4 kJ/mol
  CCC(=O)OC.Cc1ccc(Cl)cc1   barrier 314 ± 4 kJ/mol
  C/C=C(\O)OC.C=C1C=CC(Cl)=CC1   barrier 334 ± 4 kJ/mol
  C/C=C(\O)OC.Cc1ccc(Cl)cc1   barrier 345 ± 5 kJ/mol
  CC[C@]1(OC)CC2=CC=C(Cl)C[C@H]2O1   barrier 361 ± 4 kJ/mol